Calculated reactions, lowest barriers found (gas phase, electronic energies; relative to the pair in contact; products in contact; machine-learned potential, ±3 kJ/mol)

product, barrier, reaction energy (kJ/mol)

Reactions of CN(C)/C=C/C#N.C[O-]
CN(C)/C=[C-]/C#N.CO	8	-9
C/N=C\[CH-]C#N.COC	238	-57